Isomers, calculated energies in kcal/mol (gas phase, no zero-point energy; best shapes found; ±0.5 kcal/mol)

C[C@H]1C[C@@](O)(Cl)C=N1 < CC(C)/N=C\C(=O)Cl < C[C@H]1C[C@]2(Cl)O[C@@H]2N1
0.0, 6.7, 15.2

C=C1C=NC(C)O1 < C=C/N=C/C(=C)O < C=C1OC1/N=C/C < C=CNC1OC1=C
0.0, 12.1, 38.4, 41.6